Lowest calculated barriers found (electronic energies, gas phase; reactants and products apart; closed-shell steps only; from a machine-learned potential)

reaction, barrier, reaction energy (kcal/mol)
CC(=O)/C=C/CCl.[CH2-][S+](C)C>>C/C(=C/CCCl)O[CH-][S+](C)C  56.2 ± 2.1  0.7 ± 0.8
C=C(C)C1=COC(N)C1>>C=C(C)[C@@]1(C=O)C[C@@H]1N  39.6 ± 0.6  16.6 ± 0.6
C=C(C)C1=COC(N)C1>>C=C(C)/C(C=O)=C/CN  56.7 ± 0.6  12.8 ± 0.6
C=C(C)C1=COC(N)C1>>C=C(C)/C(=C/O)CC=N  56.8 ± 0.6  13.0 ± 0.6
C=C(C)C1=COC(N)C1>>C=C(C)[C@@H]1[C@@H]2O[C@@H](N)[C@@H]21  86.3 ± 2.1  38.5 ± 0.6
C#CC[Si](C)(C)Cl.O=[N+]([O-])O>>C[Si](C)(Cl)CC1=CON(O)O1  32.3 ± 0.8  -20.1 ± 0.8
CP(C)C[Si](C)(C)Cl.P>>CP(C)C[Si](C)(C)P.Cl  63.2 ± 0.6  22.1 ± 0.6
CP(C)C[Si](C)(C)Cl.P>>CP(C)C.C[Si](C)(P)Cl  68.4 ± 0.6  -3.1 ± 0.6